Addition, calculated (gas phase, no zero-point energy; relative to separate molecules; closed-shell steps only; from a machine-learned potential)

barrier, reaction energy in kJ/mol
- C1=CCSC=C1.CSC(C)(C)N → CS[C@@](C)(N)C[C@H]1C=CCSC1: 279 ± 4, -69 ± 4
- FCC#CNS.O=CC(O)(O)S → OC(C(=C=NS)CF)C(O)(O)S: 69 ± 4, -145 ± 4
- F/C=C\C1BC1.NP[C@@H]1N[C@@H]1O → NP([C@@H]1N[C@@H]1O)[C@@H](F)C[C@@H]1BC1: 174 ± 4, -116 ± 4
- FCC#CNS.O=CC(O)(O)S → O=C(C([C]NS)CF)C(O)(O)S: 167 ± 4, -63 ± 4
- C=NSCCl.CC(=N)CCO → C=C(CCO)NN(C)SCCl: 190 ± 9, 60 ± 3
- N#CC1=CCS1.O/C(Cl)=C(\F)Br → N#C[C@@]1([C@@](F)(Br)C(=O)Cl)CCS1: 80 ± 4, -187 ± 4
- C/C(S)=C/P.O=C1CC=C1Cl → CC(=S)[C@@H](P)[C@H]1CC(=O)[C@@H]1Cl: 115 ± 3, -115 ± 3
- C/C(Cl)=C\[SiH3].Cl/C=C\CBr → C[C@@H](Cl)[C@@H]([SiH3])[C@H](Cl)/C=C\Br: 193 ± 3, -89 ± 3
- C[C@@H]1C=N[C@@H]1O.Cn1[nH]c(=O)sc1=O → C[C@H]1[C@@H](O)N[C@H]1Oc1nn(C)c(=O)s1: 19 ± 4, -82 ± 4
- C1N=C1C1CO1.S=C/C=C\Cl → S=CC[C@@H](Cl)N1C=C1[C@H]1CO1: 180 ± 3, 49 ± 3
- C=CNCC#N.Fc1ncon1 → N#CC/N=C/CC1NC(F)=NO1: 105 ± 4, -15 ± 4
- C/C=C/N.CC(=S)OCO → C=C(OCO)SC(N)CC: 134 ± 3, -7 ± 3
- C=C(C=O)OC.CN(C)C#CS → COC(C)(C=O)C(=C=S)N(C)C: 46 ± 4, -134 ± 4
- C1=CNOC1.C=CC1=NC1C → C[C@@H]1N=C1[C@H](C)[C@@H]1C=NOC1: 93 ± 3, -169 ± 3
- C/C(Cl)=C\[SiH3].Cl/C=C\CBr → C=C(Cl)[C@@H]([SiH3])[C@H](Cl)CCBr: 159 ± 3, -91 ± 3